Lowest calculated barriers found (gas phase, no zero-point energy; products apart; closed-shell steps only)

reaction, reaction energy, barrier (kcal/mol)
CO[C@]1(C)CC[C@@H]1Cl >> COC1(C)C=CC1.Cl  23.3 ± 0.6  63.3 ± 0.6
O=NCC(S)S >> [O-][NH+]1CC(S)S1  16.3 ± 0.4  28.1 ± 2.1
O=NCC(S)S >> [O-]N(S)CC=[SH+]  31.4 ± 2.0  42.6 ± 0.4
O=NCC(S)S >> O=NCC=S.S  19.7 ± 0.4  45.6 ± 0.4
C=C(/N=C\C(CC)OC)NC >> CC/C(=C\N=C(/C)NC)OC  -14.8 ± 0.8  36.7 ± 0.8
C=C(/N=C\C(CC)OC)NC >> CC[C@H](OC)[C@@H]1CC(NC)=N1  -3.6 ± 0.8  37.1 ± 0.8
C=C(/N=C\C(CC)OC)NC >> C=C([N-]/C=C(\CC)OC)[NH2+]C  35.7 ± 0.8  48.4 ± 0.8
C=C(/N=C\C(CC)OC)NC >> CCC(/C=N\C(C)=N/C)OC  -6.3 ± 0.8  57.1 ± 0.8
C=C(/N=C\C(CC)OC)NC >> C=C.C=C(NC)N/C=C\OC  25.9 ± 0.8  67.9 ± 0.8
C=C1COC(COC)O1 >> COCC1CC(=O)CO1  -14.6 ± 0.4  61.6 ± 0.4
C=C1COC(COC)O1 >> CO/C=C/OCC(C)=O  3.8 ± 0.4  62.0 ± 0.4
C=C1COC(COC)O1 >> COCC=O.O=C1CC1  34.8 ± 0.4  63.0 ± 0.4
C=C1COC(COC)O1 >> C=C(C)OC(=O)COC  -15.9 ± 0.4  74.8 ± 2.0
C=C1COC(COC)O1 >> C=C(CO)O/C=C/OC  16.2 ± 0.4  76.5 ± 0.4
C=C1COC(COC)O1 >> C.C=C1COC(C=O)O1  3.0 ± 0.4  87.8 ± 2.0